Computed barriers and reaction energies (gas phase, electronic energies; products apart; closed-shell steps only)

Cl[C@]12C[S:1][C@H:2](C1)[CH2:3]2>>ClC1(C[SH:1])C[CH:2]=[CH:3]1
broken S1-C2, C3-H4; formed S1-H4
barrier 68.0 ± 2.1 kcal/mol; reaction energy 16.4 ± 0.5 kcal/mol

Cl[C@:1]12C[C@H](S[CH2:2]1)[CH2:3]2>>Cl[C:1]1=[CH:2]SC([CH3:3])C1
broken C1-C3, C2-H4; formed C3-H4
barrier 68.4 ± 2.1 kcal/mol; reaction energy -10.1 ± 0.5 kcal/mol

Cl[C@@]12CS[C@@H:1]([CH2:2]1)[CH2:3]2>>ClC1([CH3:2])CS[CH:1]=[CH:3]1
broken C1-C2, C3-H4; formed C2-H4
barrier 117.1 ± 2.1 kcal/mol; reaction energy -12.2 ± 0.5 kcal/mol

C[C@@H]1OC(=[S:1])[C@](F)([OH:2])[C@@]1(C)O>>C[C@@H]1OC(=[SH+:1])[C@](F)([O-:2])[C@@]1(C)O
broken O2-H3; formed S1-H3
barrier 37.2 ± 0.8 kcal/mol; reaction energy 32.0 ± 0.8 kcal/mol

C[C@@H]1OC(=S)[C@@:1]([OH:2])([F:3])[C@@]1(C)O>>C[C@@H]1OC(=S)[C:1](=[O:2])[C@@]1(C)O.[FH:3]
broken C1-F3, O2-H4; formed F3-H4
barrier 48.3 ± 0.8 kcal/mol; reaction energy 12.6 ± 0.8 kcal/mol

C[C@@H]1OC(=S)[C@@](O)(F)[C@@:1]1([CH3:2])[OH:3]>>C[C@@H]1OC(=S)[C@@](O)(F)[C:1]1=[O:3].[CH4:2]
broken C1-C2, O3-H4; formed C2-H4
barrier 94.3 ± 0.8 kcal/mol; reaction energy 21.8 ± 0.8 kcal/mol

O=C(F)[C:1]#C[P:2](Br)[O:3][CH2:4]O>>O=C(F)[CH:1]=C=[P:2]Br.O[CH:4]=[O:3]
broken P2-O3, C4-H5; formed C1-H5
barrier 38.9 ± 0.7 kcal/mol; reaction energy 3.4 ± 0.7 kcal/mol

O=C(F)C#CP(Br)[O:1][CH2:2][OH:3]>>O=C(F)C#CP(Br)[OH:1].[CH2:2]=[O:3]
broken O1-C2, O3-H4; formed O1-H4
barrier 51.8 ± 0.7 kcal/mol; reaction energy 15.9 ± 0.7 kcal/mol

O=C(F)[C:1]#C[P:2](Br)[O:3][CH2:4][OH:5]>>O=C(F)[C:1](=C=[P:2]Br)[OH:5].[O:3]=[CH2:4]
broken P2-O3, C4-O5; formed C1-O5
barrier 53.2 ± 0.8 kcal/mol; reaction energy 25.6 ± 0.7 kcal/mol

O=C(F)[C:1]#[C:2]P(Br)OC[OH:3]>>O=C(F)/[CH:1]=[C:2]1\P(Br)OC[O:3]1
broken O3-H4; formed C1-H4, C2-O3
barrier 54.5 ± 0.7 kcal/mol; reaction energy -34.3 ± 0.7 kcal/mol

O=C(F)[C:1]#[C:2][P:3](OCO)[Br:4]>>O=C(F)[C:1]1=[P:3](OCO)=[C:2]1[Br:4]
broken P3-Br4; formed C1-P3, C2-Br4
barrier 58.7 ± 0.7 kcal/mol; reaction energy 14.7 ± 0.7 kcal/mol

O=[C:1](C#[C:3]P(Br)OCO)[F:2]>>O=[C:1]=C=[C:3](P(Br)OCO)[F:2]
broken C1-F2; formed F2-C3
barrier 60.8 ± 0.7 kcal/mol; reaction energy 12.7 ± 0.7 kcal/mol

Sc1p(C[NH2:1])oso[cH:2]1>>S[C-]1P2C[NH2+:1][CH:2]1OSO2
formed N1-C2
barrier 33.6 ± 0.7 kcal/mol; reaction energy 31.6 ± 0.7 kcal/mol

Sc1[p:3]([CH2:2][NH2:1])oso[cH:4]1>>SC1=[P:3]OSO[CH2:4]1.[NH:1]=[CH2:2]
broken N1-H5, C2-P3; formed C4-H5
barrier 46.2 ± 0.7 kcal/mol; reaction energy 24.1 ± 0.6 kcal/mol

NCp1oso[cH:1]c1[SH:2]>>NCP1=[O+]SO[CH2:1]C=1[S-:2]
broken S2-H3; formed C1-H3
barrier 59.1 ± 0.6 kcal/mol; reaction energy 0.6 ± 0.6 kcal/mol

N[CH2:1][p:2]1c(S)cos[o:3]1>>N/[CH:1]=[P:2]/C(S)=C\OS[OH:3]
broken C1-H4, P2-O3; formed O3-H4
barrier 66.1 ± 0.7 kcal/mol; reaction energy 22.3 ± 0.6 kcal/mol

CC[C@@](C)(F)C[O:1][C@@H:2](C)[OH:3]>>CCC(C)(F)C[OH:1].C[CH:2]=[O:3]
broken O1-C2, O3-H4; formed O1-H4
barrier 45.4 ± 0.7 kcal/mol; reaction energy 12.9 ± 0.7 kcal/mol

CC[C@@:1](C)([F:2])[CH2:3]O[C@@H](C)O>>CC/[C:1](C)=[CH:3]/OC(C)O.[FH:2]
broken C1-F2, C3-H4; formed F2-H4
barrier 60.9 ± 0.7 kcal/mol; reaction energy 14.5 ± 0.7 kcal/mol

CC[C@@](C)(F)CO[C@@H:1]([CH3:2])[OH:3]>>CCC(C)(F)CO[CH:1]=[O:3].[CH4:2]
broken C1-C2, O3-H4; formed C2-H4
barrier 89.3 ± 0.7 kcal/mol; reaction energy -0.1 ± 0.7 kcal/mol

C=C[C@@H](C)[C@H:1]1[CH2:2][C@H:3]1C>>C=CC(C)[C:1](=[CH2:2])[CH2:3]C
broken C1-H4, C2-C3; formed C3-H4
barrier 67.3 ± 0.3 kcal/mol; reaction energy -7.2 ± 0.3 kcal/mol

N=[C:1]1[N:2]=[N:3][C:4]1=S>>N=[C:1]=[C:4]=S.[N:2]#[N:3]
broken C1-N2, N3-C4
barrier 18.7 ± 0.4 kcal/mol; reaction energy -35.8 ± 2.0 kcal/mol

S=[C:3]1N=N[C:2]1=[NH:1]>>S=[CH:3]/N=N\[C:2]#[N:1]
broken N1-H4, C2-C3; formed C3-H4
barrier 77.5 ± 0.4 kcal/mol; reaction energy 0.8 ± 0.4 kcal/mol

CC[C@:1]12SCC[C@H:4]1[O:3][CH2:2]2>>CC[C:1](SCC[CH:4]=[O:3])=[CH2:2]
broken C1-C4, C2-O3
barrier 64.7 ± 0.6 kcal/mol; reaction energy 3.0 ± 0.6 kcal/mol

CC[C@@]12C[O:1][C@@H:2]1[CH2:3]CS2>>CCC1(C[OH:1])SC[CH:3]=[CH:2]1
broken O1-C2, C3-H4; formed O1-H4
barrier 66.2 ± 0.6 kcal/mol; reaction energy -7.4 ± 0.6 kcal/mol

CC[C@:1]12SCC[C@H:4]1[O:3][CH2:2]2>>CC[C:1]1=[CH:4]CCS1.[CH2:2]=[O:3]
broken C1-C2, O3-C4
barrier 67.0 ± 0.6 kcal/mol; reaction energy 12.8 ± 0.6 kcal/mol

CC[C@@]12CO[C@@H]1[CH2:1][CH2:2][S:3]2>>CC[C@@]1([SH:3])CO[C@@H]1[CH:1]=[CH2:2]
broken C1-H4, C2-S3; formed S3-H4
barrier 77.6 ± 2.1 kcal/mol; reaction energy 23.5 ± 0.6 kcal/mol

C[CH2:1][C@@:2]12CO[C@@H]1CC[S:3]2>>C/[CH:1]=[C:2]1\COC1CC[SH:3]
broken C1-H4, C2-S3; formed S3-H4
barrier 77.9 ± 0.7 kcal/mol; reaction energy 23.6 ± 0.6 kcal/mol

CC[C@@:1]12[C@@H](CC[S:3]1)O[CH2:2]2>>CC[C:1]1=[CH:2]OC1CC[SH:3]
broken C1-S3, C2-H4; formed S3-H4
barrier 78.9 ± 2.1 kcal/mol; reaction energy 24.9 ± 0.6 kcal/mol